Calculated relative energies of isomers, kJ/mol (gas phase, electronic energies; best shapes found; machine-learned potential, ±2 kJ/mol)

| isomer | energy |
|---|---|
| CC(=O)NC(=O)CC=O | 0 |
| CC(=O)NC(=O)C1CO1 | 110 |
| C=C(O)NC(=O)C1CO1 | 158 |
| CC(=O)N/C(O)=C1/CO1 | 223 |

| isomer | energy |
|---|---|
| N/C(=C\Cl)C(=O)O | 0 |
| NC(=C=O)C(O)Cl | 138 |
| NC1=C(O)OC1Cl | 205 |
| NC1=COC1(O)Cl | 208 |

| isomer | energy |
|---|---|
| C=C/N=C(\Cl)CC | 0 |
| C/C=C(Cl)/N=C/C | 4 |
| C=CN/C(Cl)=C/C | 41 |
| C/C=C(\Cl)N1CC1 | 101 |
| C[C@@H]1C[C@@H]2N[C@]12Cl | 104 |
| C=C[C-](Cl)/[NH+]=C\C | 156 |

| isomer | energy |
|---|---|
| CC1(C=N)CNCO1 | 0 |
| C=C(C)OC/N=C\N | 16 |
| C[C@@]12CN(CO1)[C@H]2N | 77 |
| C=C1CN(CO)C1N | 90 |
| C=NCO/C(C)=C/N | 91 |
| CC1=CN(CO)C1N | 101 |